Easiest reactions found, calculated (gas phase, no zero-point energy; relative to separate molecules; ±0.9 kcal/mol)

product, barrier, reaction energy (kcal/mol)

From Cc1cnco1.FC#CC12[CH-][S+]1O2
C[C@@]12C=N[C@@H](O1)C(F)=C2C12[CH-][S+]1O2	20	-30  ([4+2] cycloaddition)
C[C@@]12OC=N[C@@H]1[C@H]1SOC1=C=C2F	22	-25
C[C@@]12OC=N[C@@H]1C(F)=C=C1OS[C@H]12	23	-24
C=C1OC=NC1/C(F)=C/C12[CH-][S+]1O2	30	-43  (addition)
FC(=C=C1CSO1)Cc1cnco1	60	-34